Calculated reactions, lowest barriers found (gas phase, electronic energies; relative to separate molecules; closed-shell steps only)

C=N/C(=C\O)C(C)Br
→ C/N=C(\C=O)C(C)Br: barrier 156 ± 2 kJ/mol   reaction energy 5 ± 2 kJ/mol
→ C[C@H](Br)C1=NC[C@H]1O: barrier 238 ± 2 kJ/mol   reaction energy 41 ± 2 kJ/mol
→ C/N=C1/[C@H](O)[C@]1(C)Br: barrier 305 ± 9 kJ/mol   reaction energy 128 ± 2 kJ/mol


C=C1CC(OC)ON1
→ COCC(=N)CC=O: barrier 228 ± 2 kJ/mol   reaction energy -125 ± 2 kJ/mol
→ C=C(CC=O)NOC: barrier 257 ± 9 kJ/mol   reaction energy 21 ± 2 kJ/mol
→ CO[C@H]1C[C@@H]2CN2O1: barrier 276 ± 2 kJ/mol   reaction energy 46 ± 2 kJ/mol


Cl.FC(F)(F)c1ccc[nH]1
→ FC(F)(F)C1(Cl)C=CCN1: barrier 129 ± 3 kJ/mol   reaction energy 30 ± 3 kJ/mol
→ FC(F)(F)C1=CCC(Cl)N1: barrier 134 ± 3 kJ/mol   reaction energy 16 ± 3 kJ/mol
→ FC(F)(F)C1(Cl)CC=CN1: barrier 149 ± 3 kJ/mol   reaction energy 19 ± 3 kJ/mol
→ FC(F)(F)C1=CC(Cl)CN1: barrier 151 ± 3 kJ/mol   reaction energy 34 ± 3 kJ/mol